Reactions found by calculation (electronic energies, gas phase; reactants and products apart; closed-shell steps only; from a machine-learned potential)

reactant: C1C(=[S:1])[NH:2]1.OC(PS)[C:4]#[CH:3]
product: OC(PS)/[CH:4]=[CH:3]/[S:1]C1=[N:2]C1
bonds: broken N2-H5; formed S1-C3, H5-C4
barrier: 1.09 ± 0.03 eV
reaction energy: -1.56 ± 0.03 eV

reactant: C1C(=[S:1])[NH:2]1.OC(PS)[C:4]#[CH:3]
product: OC(PS)[C:4]([S:1]C1=[N:2]C1)=[CH2:3]
bonds: broken N2-H5; formed S1-C4, H5-C3
barrier: 1.10 ± 0.03 eV
reaction energy: -1.70 ± 0.03 eV

reactant: C1N[C:2]1=[S:1].O[CH:4](C#[CH:3])PS
product: O[C:4](=C=[CH:3][C:2]1([SH:1])CN1)PS
bonds: broken C4-H5; formed S1-H5, C2-C3
barrier: 1.22 ± 0.03 eV
reaction energy: -1.27 ± 0.03 eV

reactant: C#CC(O)[PH:3]S.S=[C:1]1C[NH:2]1
product: C#CC(O)[P:3](S)[NH:2]C[CH:1]=S
bonds: broken C1-N2, P3-H4; formed C1-H4, N2-P3
barrier: 1.75 ± 0.03 eV
reaction energy: -1.93 ± 0.03 eV

reactant: OC(PS)[C:3]#[CH:2].S=C1C[NH:1]1
product: OC(PS)[C:3]([N:1]1CC1=S)=[CH2:2]
bonds: broken N1-H4; formed N1-C3, H4-C2
barrier: 2.13 ± 0.03 eV
reaction energy: -1.74 ± 0.03 eV

reactant: C#CC(O)[PH:3]S.C1N[C:2]1=[S:1]
product: C#C[C@@H](O)[P:3](S)[C@@:2]1([SH:1])CN1
bonds: broken P3-H4; formed S1-H4, C2-P3
barrier: 2.23 ± 0.03 eV
reaction energy: -1.37 ± 0.03 eV

reactant: C/[C:1](O)=C\C(F)=C/N=[O:2]
product: C[C:1]1(O)C=C(F)C=N[O:2]1
bonds: formed C1-O2
barrier: 0.34 ± 0.03 eV
reaction energy: -0.81 ± 0.03 eV

reactant: O=[N:3]/C=C(F)\C=[C:2](\O)[CH3:1]
product: [O-][N+:3]1=CC(F)=C[CH:2](O)[CH2:1]1
bonds: broken C1-H4; formed C1-N3, C2-H4
barrier: 2.94 ± 0.03 eV
reaction energy: -0.45 ± 0.03 eV

reactant: O=N/C=C(F)\C=[C:2](/[CH3:1])[OH:3]
product: O=N/C=C(/F)C=[C:2]=[O:3].[CH4:1]
bonds: broken C1-C2, O3-H4; formed C1-H4
barrier: 3.91 ± 0.03 eV
reaction energy: 0.67 ± 0.03 eV

reactant: C[C:2](C)(C=[CH2:1])[CH2:3][NH2:4]
product: C[C:2](C)=C[CH3:1].[CH2:3]=[NH:4]
bonds: broken C2-C3, N4-H5; formed C1-H5
barrier: 2.15 ± 0.02 eV
reaction energy: 0.88 ± 0.02 eV

reactant: CC(C)(C[NH2:3])[CH:2]=[CH2:1]
product: CC1(C)C[NH:3][CH:2]1[CH3:1]
bonds: broken N3-H4; formed C1-H4, C2-N3
barrier: 3.20 ± 0.02 eV
reaction energy: 0.26 ± 0.02 eV

reactant: CC(C)(C[NH2:3])[CH:2]=[CH2:1]
product: CC1(C)C[NH:3][CH2:1][CH2:2]1
bonds: broken N3-H4; formed C1-N3, C2-H4
barrier: 4.27 ± 0.02 eV
reaction energy: -0.44 ± 0.02 eV

reactant: C=C[C:1](C)(C)[CH2:2][NH2:3]
product: C=C[CH:1](C)C.[CH2:2]=[NH:3]
bonds: broken C1-C2, N3-H4; formed C1-H4
barrier: 4.31 ± 0.02 eV
reaction energy: 1.02 ± 0.02 eV

reactant: C1CC1[O:3][N:2]=[S:1]
product: C1CC1[O:3][S:1]#[N:2]
bonds: broken N2-O3; formed S1-O3
barrier: 1.11 ± 0.09 eV
reaction energy: -0.97 ± 0.02 eV

reactant: C1C[CH:3]1[O:2]N=[S:1]
product: C1C[CH:3]1[S:1]N=[O:2]
bonds: broken O2-C3; formed S1-C3
barrier: 1.91 ± 0.02 eV
reaction energy: -0.61 ± 0.02 eV

reactant: C1[CH:3]([O:2]N=[S:1])[CH2:4]1
product: C1[CH:3]=[CH:4]1.N([SH:1])=[O:2]
bonds: broken O2-C3, C4-H5; formed S1-H5
barrier: 2.67 ± 0.02 eV
reaction energy: 1.70 ± 0.02 eV

reactant: N=C=C1O[CH:1](C(=O)Br)[S:2]1
product: [NH+]#CC(O/[CH:1]=C(\[O-])Br)=[S:2]
bonds: broken C1-S2
barrier: 1.21 ± 0.09 eV
reaction energy: 0.50 ± 0.09 eV

reactant: N=C=C1O[CH:1](C(=O)Br)[S:2]1
product: [NH+]#CC(O/[CH:1]=C(/[O-])Br)=[S:2]
bonds: broken C1-S2
barrier: 1.23 ± 0.09 eV
reaction energy: 0.51 ± 0.09 eV

reactant: N=C=C1S[CH:2](C(=O)Br)[O:1]1
product: [NH+]#CC(S/[CH:2]=C(\[O-])Br)=[O:1]
bonds: broken O1-C2
barrier: 1.53 ± 0.09 eV
reaction energy: 0.10 ± 0.09 eV

reactant: N=C=C1S[CH:2](C(=O)Br)[O:1]1
product: [NH+]#CC(S/[CH:2]=C(/[O-])Br)=[O:1]
bonds: broken O1-C2
barrier: 1.59 ± 0.09 eV
reaction energy: 0.10 ± 0.09 eV

reactant: N=C=C1S[CH:2]([C:3](=O)[Br:4])[O:1]1
product: N=C=C1S[CH:2]([Br:4])[C:3](=O)[O:1]1
bonds: broken O1-C2, C3-Br4; formed O1-C3, C2-Br4
barrier: 2.15 ± 0.03 eV
reaction energy: -1.21 ± 0.03 eV

reactant: O=C(Br)C1S[C:2](=C=[NH:1])[O:3]1
product: O=C(Br)C(S[C:2]C#[N:1])[OH:3]
bonds: broken N1-H4, C2-O3; formed O3-H4
barrier: 3.49 ± 0.03 eV
reaction energy: -0.08 ± 0.03 eV

reactant: CCC(O[BH2-:3][CH3:2])=[OH+:1]
product: CCC(O[BH2:3])=[O:1].[CH4:2]
bonds: broken O1-H4, C2-B3; formed H4-C2
barrier: 0.80 ± 0.02 eV
reaction energy: -0.44 ± 0.02 eV

reactant: CC[C:1](=[OH+])O[BH2-:3][CH3:2]
product: CC[C:1](O)(O[BH2:3])[CH3:2]
bonds: broken C2-B3; formed C1-C2
barrier: 1.60 ± 0.02 eV
reaction energy: -0.56 ± 0.02 eV

reactant: C[CH2:1]C(=[OH+])O[BH2-:3][CH3:2]
product: C/[CH:1]=C(/O)O[BH2:3].[CH4:2]
bonds: broken C1-H4, C2-B3; formed H4-C2
barrier: 2.36 ± 0.02 eV
reaction energy: 0.58 ± 0.02 eV

reactant: CCC(CC)C(=C=C=[CH2:1])[OH:2]
product: CCC(CC)C(C#C[CH3:1])=[O:2]
bonds: broken O2-H3; formed C1-H3
barrier: 1.85 ± 0.02 eV
reaction energy: -0.82 ± 0.02 eV

reactant: C=C=[C:1]=C(C(CC)CC)[OH:2]
product: C=C=[CH:1]C(C(CC)CC)=[O:2]
bonds: broken O2-H3; formed C1-H3
barrier: 1.94 ± 0.02 eV
reaction energy: -0.86 ± 0.02 eV

reactant: C=[C:1]=[C:2]=C(O)C(CC)C[CH3:3]
product: C=[CH:1][C:2]1=C(O)C(CC)C[CH2:3]1
bonds: broken C3-H4; formed C1-H4, C2-C3
barrier: 3.47 ± 0.09 eV
reaction energy: -1.72 ± 0.02 eV

reactant: C=C=C=[C:1]([OH:2])[CH:3](CC)CC
product: C=C=C=[C:1]=[O:2].CC[CH2:3]CC
bonds: broken C1-C3, O2-H4; formed C3-H4
barrier: 3.82 ± 0.02 eV
reaction energy: 0.72 ± 0.02 eV

reactant: CCN[NH:1]/C(C)=C\C=[NH:2]
product: CCN/[N:1]=C(C)/C=C\[NH2:2]
bonds: broken N1-H3; formed N2-H3
barrier: 0.33 ± 0.03 eV
reaction energy: -0.23 ± 0.03 eV

reactant: C/C([NH:3][NH:2][CH2:1]C)=[CH:4]/C=N
product: CC(=[NH:3])[CH2:4]C=N.C[CH:1]=[NH:2]
bonds: broken C1-H5, N2-N3; formed C4-H5
barrier: 2.26 ± 0.03 eV
reaction energy: -0.03 ± 0.03 eV

reactant: CC[C:3](N)([N:2](C)C(OO)=[CH2:1])[CH3:4]
product: C/[N:2]=C(/OO)[CH3:1].CC[C:3](N)=[CH2:4]
bonds: broken N2-C3, C4-H5; formed C1-H5
barrier: 1.51 ± 0.03 eV
reaction energy: -0.05 ± 0.03 eV

reactant: C=C(OO)[N:1](C)[C:2](C)(CC)[NH2:3]
product: C=C(OO)[NH:1]C.CC[C:2](C)=[NH:3]
bonds: broken N1-C2, N3-H4; formed N1-H4
barrier: 2.01 ± 0.03 eV
reaction energy: 0.41 ± 0.03 eV

reactant: O=NC1=C[CH2:1][CH2:2][CH2:3][O:4]1
product: O=NC(C=[CH2:1])=[O:4].[CH2:2]=[CH2:3]
bonds: broken C1-C2, C3-O4
barrier: 2.40 ± 0.09 eV
reaction energy: 1.51 ± 0.09 eV

reactant: O=NC1=[CH:1]C[CH2:2][CH2:3][O:4]1
product: O=NC([CH2:1]C[CH:2]=[CH2:3])=[O:4]
bonds: broken C2-H5, C3-O4; formed C1-H5
barrier: 3.15 ± 0.09 eV
reaction energy: 0.37 ± 0.09 eV

reactant: C1=C(N=[O:1])OCC[CH2:2]1
product: C1=[CH:2]CCO/C1=N\[OH:1]
bonds: broken C2-H3; formed O1-H3
barrier: 3.33 ± 0.02 eV
reaction energy: -0.76 ± 0.02 eV

reactant: C1OC(N=[O:1])=[CH:2]C[CH2:3]1
product: C1O/C(=N\[OH:1])[C@H:2]2C[C@@H:3]12
bonds: broken C3-H4; formed O1-H4, C2-C3
barrier: 3.77 ± 0.03 eV
reaction energy: -0.31 ± 0.02 eV

reactant: O=NC1=[CH:1][CH2:2][CH2:3]CO1
product: O=NC1=[CH:1][CH:3]([CH3:2])CO1
bonds: broken C1-C2, C3-H4; formed C1-C3, C2-H4
barrier: 4.40 ± 0.03 eV
reaction energy: 0.25 ± 0.02 eV

reactant: CSC(C(C)=[CH2:1])=[C:2]=O
product: CSC1=C(C)[CH2:1][C:2]1=O
bonds: formed C1-C2
barrier: 1.18 ± 0.02 eV
reaction energy: -0.09 ± 0.02 eV

reactant: CC(C(=[C:2]=O)[S:3][CH3:4])=[CH2:1]
product: C/C(=C1\[C:2](=O)[S:3]1)[CH2:1][CH3:4]
bonds: broken S3-C4; formed C1-C4, C2-S3
barrier: 2.73 ± 0.09 eV
reaction energy: 0.13 ± 0.03 eV

reactant: C=C(C)[C:1](=C=[O:2])[S:3][CH3:4]
product: C=C(C)[C:1]#C[OH:2].[S:3]=[CH2:4]
bonds: broken C1-S3, C4-H5; formed O2-H5
barrier: 2.96 ± 0.02 eV
reaction energy: 2.61 ± 0.02 eV

reactant: C=C(C)C(=[C:1]=O)[S:2][CH3:3]
product: C=C(C)C([C:1](=O)[CH3:3])=[S:2]
bonds: broken S2-C3; formed C1-C3
barrier: 3.19 ± 0.09 eV
reaction energy: -0.26 ± 0.02 eV

reactant: CCC(C)(CCl)[N:1]([CH3:2])[OH:3]
product: CCC(C)(CCl)[N:1]=[CH2:2].[OH2:3]
bonds: broken N1-O3, C2-H4; formed O3-H4
barrier: 2.55 ± 0.03 eV
reaction energy: -0.98 ± 0.03 eV

reactant: CN(O)[C:2](C)([CH2:1]C)[CH2:3][Cl:4]
product: CN(O)[C:2](C)([CH2:3][CH2:1]C)[Cl:4]
bonds: broken C1-C2, C3-Cl4; formed C1-C3, C2-Cl4
barrier: 2.70 ± 0.03 eV
reaction energy: -0.19 ± 0.03 eV

reactant: CC[C:1](C)(CCl)[N:2](C)[OH:3]
product: CC[CH:1](C)CCl.C[N:2]=[O:3]
bonds: broken C1-N2, O3-H4; formed C1-H4
barrier: 4.47 ± 0.03 eV
reaction energy: 0.90 ± 0.03 eV